Computed reactions and their energies (gas phase, no zero-point energy; products apart; closed-shell steps only; ±0.6 kcal/mol)

C=C=NC/C=N/CNN
1. C=C1[N-]CC=[N+]1CNN; ΔE = 8.1 kcal/mol  (ring closure (ring of 5))
2. C=CN(CC#N)CNN; ΔE = -20.6 kcal/mol  ([3,3] sigmatropic shift)
3. C=CN1CC1/N=C/NN; ΔE = -4.9 kcal/mol
4. C=C=NC/C=N/C=N.N; ΔE = -14.7 kcal/mol  (loss of ammonia)
5. C=C=N/C=C/N=C.NN; ΔE = 19.7 kcal/mol


CCC(ONC)C(C)C
1. C=N.CCC(O)C(C)C; ΔE = -16.8 kcal/mol
2. CC(C)C(C)C=O.CN; ΔE = -24.1 kcal/mol  (loss of methylamine)


C#CC(C)CC(=O)OC
1. C=C(OC)OC=C=CC; ΔE = 38.8 kcal/mol  ([3,3] sigmatropic shift)
2. CO[C@@]1(O)C#C[C@@H](C)C1; ΔE = 70.9 kcal/mol
3. COC1(O)C=C=C(C)C1; ΔE = 54.1 kcal/mol
4. COC1CC(C)=C=CO1; ΔE = 40.0 kcal/mol
5. COC1=CC(=O)CC1C; ΔE = -24.3 kcal/mol
6. COC1=CC(C)C=CO1; ΔE = -0.7 kcal/mol